Computed reactions, easiest found (electronic energies, gas phase; relative to separate molecules; products apart, ions in contact; closed-shell steps only; machine-learned potential)

From C=C/C=C\OC.C=CC#N

| product | barrier (kcal/mol) | reaction energy (kcal/mol) |
|---|---|---|
| C=C[C@@H]1CC=C=N[C@@H]1OC | 35.3 ± 0.7 | 17.4 ± 0.7 |
| C=CC(=N)CC=C=COC | 47.7 ± 0.8 | 6.9 ± 0.7 |

From CC(N)(N)C1(Cl)CO1

| product | barrier (kcal/mol) | reaction energy (kcal/mol) |
|---|---|---|
| CC(N)=[NH2+].[C]1CO1.[Cl-] | 50.8 ± 0.6 | 39.2 ± 0.6 |
| CC(N)(N)C(=O)CCl | 50.9 ± 0.6 | -19.5 ± 0.6 |
| C[C@@]1(N)N[C@]1(Cl)CO | 56.8 ± 2.1 | 0.7 ± 0.6 |
| CC(=N)C1(Cl)CO1.N | 57.2 ± 0.6 | 15.3 ± 0.6 |
| CC(N)(N)C(Cl)C=O | 61.5 ± 2.1 | -18.6 ± 0.6 |
| C=C(N)C1(Cl)CO1.N | 72.0 ± 0.6 | 18.7 ± 0.6 |

From C=C1C=CP(C)CC1

| product | barrier (kcal/mol) | reaction energy (kcal/mol) |
|---|---|---|
| CP1CCC2=CC1C2 | 71.6 ± 0.6 | 48.1 ± 0.6 |
| C=P1=CC=C(C)CC1 | 75.1 ± 2.1 | 34.7 ± 0.6 |
| C=CC(=C)/C=C\PC | 80.0 ± 2.1 | 26.8 ± 0.6 |
| CC12C=CP(CC1)C2 | 96.3 ± 0.6 | -8.2 ± 0.6 |

From N[C@@]12CC[C@@H](C1)NC(=O)O2

| product | barrier (kcal/mol) | reaction energy (kcal/mol) |
|---|---|---|
| N=C1CCC(NC(=O)O)C1 | 39.5 ± 0.7 | 3.7 ± 0.7 |
| NC1=CCC(NC(=O)O)C1 | 42.1 ± 0.7 | 4.8 ± 0.7 |
| NC1=CC(NC(=O)O)CC1 | 45.7 ± 0.7 | 4.2 ± 0.7 |
| N[C@@]12CC[C@@H](C1)N=C(O)O2 | 47.5 ± 0.7 | 12.6 ± 0.7 |
| N[C@@]1(O)CC[C@H](N=C=O)C1 | 79.1 ± 0.7 | 14.3 ± 0.7 |
| N=C(O)OC1(N)CC=CC1 | 82.2 ± 0.8 | 31.4 ± 0.7 |
| CCC1CC(=N)OC(=O)N1 | 99.8 ± 0.7 | 7.8 ± 0.7 |

From C=C(Br)C(=O)N=C=C=S

| product | barrier (kcal/mol) | reaction energy (kcal/mol) |
|---|---|---|
| N#CC(=S)CC(Br)=C=O | 23.2 ± 2.1 | -28.3 ± 2.1 |
| C=C(Br)C(=O)C(=S)C#N | 42.5 ± 2.1 | -29.7 ± 2.1 |
| S=C=C=NC1=C(Br)CO1 | 54.4 ± 2.1 | 25.4 ± 2.1 |

From P[C@@]12CC[C@@H]1O2

| product | barrier (kcal/mol) | reaction energy (kcal/mol) |
|---|---|---|
| PC1=[O+][CH-]CC1 | 43.4 ± 2.0 | 17.1 ± 0.4 |
| OC1CCC1=P | 46.6 ± 0.4 | -13.8 ± 0.4 |
| O=C(P)C1CC1 | 48.5 ± 0.4 | -25.6 ± 0.4 |
| C1C[C@H]2O[C@@H]1P2 | 58.5 ± 0.4 | -19.1 ± 0.4 |
| OC1CC=C1P | 63.0 ± 0.4 | -11.1 ± 0.4 |
| OC1(P)C=CC1 | 67.0 ± 0.4 | -7.8 ± 0.4 |
| CCC1OC1=P | 78.1 ± 0.5 | -6.6 ± 0.4 |